Calculated reactions, lowest barriers found (electronic energies, gas phase; products apart; from a machine-learned potential, ±0.6 kcal/mol)

CPC1N=CC(CF)=N1
- CPn1cncc1CF: barrier 22.3 kcal/mol, ΔE -18.7 kcal/mol
- CPn1cnc(CF)c1: barrier 23.4 kcal/mol, ΔE -18.9 kcal/mol
- CPc1nc(CF)c[nH]1: barrier 35.2 kcal/mol, ΔE -17.2 kcal/mol
- CPc1ncc(CF)[nH]1: barrier 36.1 kcal/mol, ΔE -16.6 kcal/mol
- C=P.FCC1=NC=NC1: barrier 44.8 kcal/mol, ΔE +30.3 kcal/mol
- C=P.FCC1C=NC=N1: barrier 45.5 kcal/mol, ΔE +32.2 kcal/mol
- CP1[C@@H]2N=C[C@@H](CF)N21: barrier 63.9 kcal/mol, ΔE +9.2 kcal/mol

* * *

C=CCO/C=C/c1ccncc1
- C=CCC(C=O)c1ccncc1: barrier 30.1 kcal/mol, ΔE -14.4 kcal/mol

* * *

COC(O)/C(O)=C(\F)Br
- CO.O=C/C(O)=C(\F)Br: barrier 47.4 kcal/mol, ΔE +9.0 kcal/mol
- C=O.O/C=C(\O)C(F)Br: barrier 52.0 kcal/mol, ΔE +8.4 kcal/mol
- CO[C@@H](O)C(=O)[C@H](F)Br: barrier 63.2 kcal/mol, ΔE -12.0 kcal/mol
- COC=O.O/C=C(/F)Br: barrier 76.7 kcal/mol, ΔE +1.0 kcal/mol